Isomers by computed energy, kcal/mol (electronic energies, gas phase; best shapes found; from a machine-learned potential, ±0.7 kcal/mol)

isomer,energy
C=CN(CCC)C(N)=O,0.0
CCCN1CCOC1=N,9.4
C=CN(CCC)C(=N)O,15.0
C/C=[N+](/CCC)C(=N)[O-],24.9
C=C[NH+](CCC)C(=N)[O-],35.4

isomer,energy
C=C(c1ccc[nH]1)C(C)CC,0.0
C=C(C1=NCC=C1)C(C)CC,11.2
C=C1C2=CCCN2CC1CC,12.0
C=C(C1=CCC=N1)C(C)CC,13.7

isomer,energy
F[C@@H]1OCBS[C@@]12CCCO2,0.0
F[C@@H]1BS[C@@]2(CCCO2)CO1,2.5
FC1OC[BH-]1/[S+]=C1/CCCO1,41.4

isomer,energy
O=NC1(O)COCSC1=O,0.0
O=NC1(C(=O)S)COCO1,5.7
O=NC1(O)SCOCC1=O,8.6
O=N[C@@]12COCS[C@]1(O)O2,24.3